Computed activation energies (gas phase, no zero-point energy; relative to separate molecules)

reaction, barrier (kcal/mol)
C=COC.CC(N)=O -> COC(C)OC(C)=N | 35.5 ± 0.6
C=COC.CC(N)=O -> C=C(N)OC(C)OC | 44.1 ± 0.6
C=COC.CC(N)=O -> COCCOC(C)=N | 51.5 ± 0.6
C=COC.CC(N)=O -> COC(N)CC(C)=O | 55.6 ± 0.6
CC1=NCC(C)N=C1 -> C=N/C(C)=C\N=C\C | 42.7 ± 0.6
CC1=NCC(C)N=C1 -> CC1=CNC(C)C=N1 | 47.5 ± 0.6
CC1=NCC(C)N=C1 -> CC1=CN=C(C)CN1 | 48.3 ± 0.6
CC1=NCC(C)N=C1 -> C[C-]1C=NC(C)C=[NH+]1 | 63.9 ± 0.6
CC1=NCC(C)N=C1 -> CC1=N[C@H]2[C@H](C)N2C1 | 65.4 ± 0.6
CC1=NCC(C)N=C1 -> C[C@H]1C=N[C@@]2(C)CN12 | 66.1 ± 0.6
CC1=NCC(C)N=C1 -> CC1=CN=CCN1C | 68.8 ± 0.6
C/C=C(/C)C(=S)CCCl -> C=C/C(C)=C(\S)CCCl | 27.5 ± 0.6
C/C=C(/C)C(=S)CCCl -> C=C[C@]1(C)S[C@H]1CCCl | 55.8 ± 2.1
C/C=C(/C)C(=S)CCCl -> C/C=C(C)\C(S)=C\CCl | 58.9 ± 0.6
C/C=C(/C)C(=S)CCCl -> C=CC(=S)/C(C)=C\C.Cl | 59.0 ± 0.6
C#N.CC(=O)NC(F)(F)F -> C=C(NC(F)(F)F)OC=N | 43.4 ± 0.7
C#N.CC(=O)NC(F)(F)F -> C/C(=N/C(F)(F)F)OC=N | 45.6 ± 0.7
C#N.CC(=O)NC(F)(F)F -> CC(=O)/N=C\NC(F)(F)F | 58.3 ± 0.7
C#N.CC(=O)NC(F)(F)F -> CC(=O)N(C=N)C(F)(F)F | 64.9 ± 0.7